Calculated reaction path (gas phase, no zero-point energy; machine-learned potential, ±0.03 eV)

CCC(N)CC(=O)C=O → C=C(O)C=O.CCC=N

Start (Å)
C -0.231 1.046 -2.157
C -1.146 0.174 -1.310
C -0.685 -0.006 0.131
N -1.752 -0.646 0.886
C 0.661 -0.773 0.189
C 1.176 -0.767 1.589
O 0.884 -1.578 2.443
C 2.077 0.392 2.011
O 2.419 1.268 1.257
H -0.071 2.014 -1.682
H 0.745 0.589 -2.317
H -0.672 1.224 -3.136
H -1.255 -0.814 -1.768
H -2.143 0.614 -1.271
H -0.527 0.987 0.561
H -1.457 -0.866 1.830
H -1.991 -1.531 0.453
H 0.496 -1.803 -0.127
H 1.390 -0.291 -0.459
H 2.380 0.355 3.069

Saddle point (Å), 1.61 eV above the start
C -0.568 1.029 -2.074
C -1.485 0.192 -1.194
C -1.035 0.091 0.224
N -1.468 -0.823 1.045
C 1.308 -0.879 0.005
C 1.336 -0.693 1.364
O 0.625 -1.313 2.243
C 2.166 0.443 1.909
O 2.769 1.248 1.238
H -0.400 2.010 -1.633
H 0.397 0.548 -2.202
H -1.017 1.175 -3.055
H -1.620 -0.812 -1.600
H -2.478 0.654 -1.164
H -0.544 0.947 0.670
H -0.724 -1.073 1.833
H -1.903 -1.623 0.603
H 0.811 -1.736 -0.426
H 1.963 -0.281 -0.611
H 2.165 0.486 3.012

Product (Å), 0.67 eV from the start
C -1.866 0.738 -2.515
C -2.426 0.037 -1.280
C -1.381 -0.103 -0.219
N -0.981 -1.175 0.336
C 2.467 -0.503 0.463
C 2.072 -0.194 1.704
O 0.871 -0.445 2.269
C 2.976 0.511 2.652
O 4.103 0.859 2.389
H -1.462 1.715 -2.255
H -1.067 0.153 -2.968
H -2.645 0.884 -3.261
H -2.824 -0.946 -1.534
H -3.247 0.628 -0.867
H -0.898 0.821 0.104
H 0.265 -0.854 1.615
H -1.476 -1.990 -0.021
H 1.822 -1.019 -0.231
H 3.466 -0.226 0.167
H 2.527 0.700 3.642

Bond lengths, start to saddle to product (Å; atoms in order): C3–C5 1.55, 2.55, 3.93; N4–H16 1.01, 1.11, 1.81; O7–H16 2.52, 1.43, 0.98


C#C[C@@](C)(C=C)[C@@H](C)CC → C#C/C(C)=C\C.C/C=C\C

Start (Å)
C 0.516 2.557 -1.640
C 0.023 1.537 -1.228
C -0.626 0.330 -0.699
C -2.143 0.598 -0.676
C -0.373 -0.864 -1.591
C 0.385 -0.885 -2.683
C -0.089 0.080 0.745
C -0.839 -1.031 1.474
C 1.417 -0.179 0.744
C 2.041 -0.121 2.134
H 0.953 3.455 -2.002
H -2.691 -0.307 -0.422
H -2.382 1.373 0.052
H -2.471 0.930 -1.660
H -0.891 -1.767 -1.286
H 0.913 -0.004 -3.022
H 0.491 -1.792 -3.263
H -0.268 1.017 1.283
H -0.470 -1.117 2.495
H -0.689 -1.998 0.990
H -1.907 -0.836 1.533
H 1.902 0.563 0.107
H 1.612 -1.153 0.292
H 3.127 -0.172 2.070
H 1.782 0.811 2.638
H 1.714 -0.945 2.766

Saddle point (Å), 2.36 eV above the start
C 0.270 2.560 -1.978
C -0.259 1.544 -1.593
C -0.914 0.356 -1.117
C -2.388 0.505 -0.842
C -0.358 -0.878 -1.428
C 1.016 -1.008 -1.663
C 0.030 0.486 0.951
C -0.854 -0.413 1.765
C 1.392 0.164 0.763
C 2.048 -0.902 1.620
H 0.736 3.448 -2.327
H -2.805 -0.430 -0.474
H -2.571 1.286 -0.104
H -2.918 0.785 -1.754
H -0.935 -1.757 -1.159
H 1.514 -0.227 -2.227
H 1.434 -2.000 -1.781
H -0.257 1.527 0.884
H -0.531 -0.423 2.810
H -0.807 -1.443 1.409
H -1.892 -0.090 1.744
H 2.030 1.013 0.532
H 1.393 -0.482 -0.405
H 3.052 -1.119 1.258
H 2.126 -0.586 2.661
H 1.483 -1.834 1.598

Product (Å), 0.59 eV from the start
C -0.055 2.470 -2.358
C -0.572 1.431 -2.019
C -1.245 0.235 -1.610
C -2.719 0.366 -1.345
C -0.586 -0.925 -1.463
C 0.876 -1.129 -1.672
C 0.386 0.651 1.465
C -0.604 -0.378 1.939
C 1.713 0.542 1.563
C 2.448 -0.621 2.151
H 0.410 3.373 -2.664
H -3.130 -0.580 -0.998
H -2.904 1.131 -0.590
H -3.251 0.669 -2.248
H -1.164 -1.785 -1.148
H 1.364 -0.204 -1.972
H 1.059 -1.887 -2.434
H -0.015 1.546 1.007
H -0.608 -0.456 3.027
H -0.378 -1.367 1.541
H -1.612 -0.118 1.624
H 2.320 1.357 1.186
H 1.344 -1.475 -0.748
H 3.140 -1.049 1.424
H 3.045 -0.311 3.010
H 1.772 -1.407 2.479

Changing bonds at start, saddle and product (Å; atoms numbered as listed): C3–C7 1.56, 2.28, 3.51; C9–H23 1.09, 1.33, 3.09; C6–H23 3.23, 1.42, 1.09


C=C(C)C(N)SNS → C=C(C)C(N)S(=N)S ([1,2] shift of a group)

Start (Å)
C -0.340 -1.605 -0.052
C -0.546 -0.374 0.421
C -1.912 0.230 0.533
C 0.591 0.497 0.883
N 1.844 -0.231 0.972
S 0.854 1.956 -0.180
N 1.227 1.304 -1.685
S 0.027 0.936 -2.827
H -1.174 -2.217 -0.371
H 0.654 -2.016 -0.147
H -2.672 -0.461 0.176
H -1.971 1.151 -0.047
H -2.138 0.487 1.571
H 0.287 0.978 1.825
H 1.747 -1.026 1.592
H 2.562 0.375 1.346
H 1.999 0.654 -1.662
H -0.535 -0.150 -2.268

Saddle point (Å), 2.29 eV above the start
C -0.137 -1.424 -0.386
C -0.357 -0.342 0.367
C -1.720 0.109 0.795
C 0.791 0.509 0.847
N 1.900 -0.298 1.308
S 1.378 1.648 -0.465
N 2.010 0.613 -1.526
S -1.622 1.079 -2.649
H -0.963 -2.032 -0.727
H 0.866 -1.701 -0.677
H -2.494 -0.537 0.386
H -1.916 1.129 0.462
H -1.802 0.099 1.884
H 0.412 1.222 1.589
H 1.567 -1.011 1.943
H 2.593 0.266 1.780
H 2.369 1.190 -2.289
H -2.372 -0.030 -2.566

Product (Å), 0.64 eV from the start
C -0.419 -1.517 -0.313
C -0.538 -0.365 0.352
C -1.823 0.072 0.993
C 0.636 0.569 0.557
N 1.833 0.023 1.170
S 1.289 1.340 -0.974
N 1.819 0.087 -1.744
S -0.588 2.082 -1.768
H -1.271 -2.175 -0.416
H 0.511 -1.813 -0.774
H -2.616 -0.650 0.813
H -2.135 1.043 0.607
H -1.694 0.181 2.072
H 0.310 1.435 1.136
H 2.182 -0.731 0.590
H 1.598 -0.364 2.076
H 2.511 0.423 -2.409
H -1.104 0.848 -1.885

Changing bonds at start, saddle and product (Å; atoms numbered as listed): N7–S8 1.70, 3.83, 3.13; S6–S8 2.95, 3.75, 2.17